Computed reactant, transition state and product (electronic energies, gas phase; ±2 kJ/mol)

COC1=NC(F)CC1 → COC1(F)CCC=N1 ([1,3] shift of a group)

Start (Å)
C -0.221 2.665 -0.182
O 0.004 1.626 0.779
C -0.012 0.396 0.285
N -0.246 0.109 -0.938
C -0.098 -1.322 -1.069
F 1.126 -1.578 -1.677
C -0.102 -1.925 0.339
C 0.275 -0.738 1.224
H -0.153 3.593 0.373
H -1.204 2.551 -0.631
H 0.534 2.620 -0.963
H -0.856 -1.731 -1.732
H 0.583 -2.766 0.403
H -1.104 -2.277 0.577
H -0.309 -0.658 2.137
H 1.329 -0.722 1.498

Saddle point (Å), 213 kJ/mol above the start
C 0.125 2.529 -0.418
O 0.175 1.543 0.643
C -0.141 0.345 0.314
N -0.803 0.050 -0.830
C -0.527 -1.230 -0.939
F 1.497 -0.563 -0.778
C -0.236 -1.959 0.341
C 0.012 -0.781 1.283
H 0.503 3.439 0.031
H -0.898 2.650 -0.760
H 0.760 2.183 -1.225
H -0.701 -1.739 -1.878
H 0.623 -2.611 0.239
H -1.111 -2.553 0.614
H -0.736 -0.682 2.070
H 1.005 -0.776 1.716

Product (Å), +18 kJ/mol from the start
C -0.005 2.542 -0.295
O 0.015 1.432 0.605
C 0.380 0.243 0.046
N -0.457 -0.137 -1.088
C -0.811 -1.348 -0.921
F 1.666 0.349 -0.466
C -0.333 -2.035 0.328
C 0.321 -0.876 1.083
H -0.279 3.400 0.309
H -0.740 2.385 -1.081
H 0.978 2.698 -0.734
H -1.423 -1.843 -1.666
H 0.369 -2.831 0.073
H -1.159 -2.495 0.868
H -0.292 -0.540 1.914
H 1.319 -1.099 1.448

Bond lengths, start to saddle to product (Å; atoms in order): C5–F6 1.39, 2.14, 3.04; C3–F6 3.01, 2.17, 1.39